Calculated reaction energies (electronic energies, gas phase; products apart; closed-shell steps only)

reaction, reaction energy (kJ/mol)
O=C(CCC(=O)c1cccs1)c1ccccc1 -> O=C(C=C=CC=S)CCC(=O)c1ccccc1 | 203 ± 5
CC1=C=C(C)C(O)CN1 -> CC1=C=C(C)NC=C1.O | -16 ± 3
CC1=C=C(C)C(O)CN1 -> CC1=C[C@@]2(C)O[C@H]2CN1 | -120 ± 3
CC1=C=C(C)C(O)CN1 -> CC=C=C(C)C(O)C=N | -43 ± 3
CC1=C=C(C)C(O)CN1 -> C.CC1=C=C=NCC1O | 186 ± 3
O=CCCC(=O)CC(=O)O -> C=C(O)CCC=O.O=C=O | 19 ± 2
O=CCCC(=O)CC(=O)O -> O=C1C=C(O)OC(O)CC1 | 71 ± 2
O=CCCC(=O)CC(=O)O -> O=C(O)CC1(O)CC=CO1 | 24 ± 2
O=CCCC(=O)CC(=O)O -> O=C(O)/C=C1\CCC(O)O1 | -1 ± 2
O=CCCC(=O)CC(=O)O -> O=C(O)CC1=CCC(O)O1 | 19 ± 2
O=CCCC(=O)CC(=O)O -> O=C1CC=COC(O)(O)C1 | 73 ± 2
O=CCCC(=O)CC(=O)O -> O=CCC/C(O)=C\C(=O)O | 32 ± 2
O=CCCC(=O)CC(=O)O -> O=CC/C=C1\CC(O)(O)O1 | 152 ± 2
O=CCCC(=O)CC(=O)O -> O=C(O)CC(=O)C/C=C/O | 47 ± 2
O=CCCC(=O)CC(=O)O -> O=CC/C=C(\O)CC(=O)O | 39 ± 2